Calculated relative energies of isomers, kJ/mol (electronic energies, gas phase; best shapes found; from a machine-learned potential)

C=C1SC(Cl)=C1C < C=C=C(C)C(=S)Cl < C=C1S/C1=C(/C)Cl
0, 29 ± 2, 51 ± 2

---

CC(=O)CC#N < CC(C#N)C=O < CO/C=C/C#N < N=C=CC1CO1 < COC=C=C=N
0, 27 ± 2, 83 ± 2, 222 ± 2, 235 ± 2

---

COC(C)/N=C\C#N < CO/C(C)=N/C=C=N < [C-]#[N+]C(C)(C=N)OC < COC1(C)N=CC1=N
0, 46 ± 2, 67 ± 2, 68 ± 2

---

C/C(C=O)=C1\CN[C@@H](O)[C@H]1C < CC1=C[C@H](C)[C@H](O)N1CC=O < C/C=C1\[C@H](C)[C@H](O)N1CC=O < CC#C[C@H](C)[C@H](O)NCC=O < CC1=C=C(C)[C@H](O)NC[C@H]1O
0, 13 ± 3, 88 ± 3, 128 ± 3, 154 ± 3

---

C/C=C(/Br)C#CCN < CCC(Br)=C=C1CN1 < CC/C(Br)=C1\C2CN12 < C=[NH+][C-]=C=C(Br)CC < CCC1(Br)C#CCN1
0, 92 ± 2, 100 ± 2, 180 ± 2, 215 ± 2

---

CPC[C@]1(C)C(=O)CC[C@H]1C < CPC[C@@H](C)[C@H](C)CC=C=O ≈ CPC[C@@]1(C)[C@H](C)C[C@H]1C=O < C=C[C@@H](C)[C@@](C)(C=O)CPC < C=CCC/C(O)=C(/C)CPC
0, 108 ± 3, 108 ± 3, 112 ± 3, 124 ± 3

---

C1ON2COC1O2 < C=COC[N+](=O)[O-] < C=[N+]([O-])OCC=O < C=CO/C=[N+](\[O-])O
0, 12 ± 2, 42 ± 2, 82 ± 2

---

C=CCCC(C=O)OC(F)(F)F < CC/C=C/O/C=C/OC(F)(F)F < C=CCCO/C=C/OC(F)(F)F < FC(F)(F)O/C=C/OCC1CC1 < FC(F)(F)O/[C-]=C/[OH+]CC1CC1
0, 81 ± 4, 89 ± 4, 112 ± 4, 414 ± 4

---

O=CCC1CS(=O)CO1 < CS(=O)CO/C=C\C=O < [CH2-][S+](C)OC(C=O)C=O < CS(=O)COC=C=CO < C[S+]1COC(/C=C\[O-])O1 < [CH2-][S+](O)CO/C=C\C=O < C[S+](O)[CH-]O/C=C\C=O
0, 80 ± 3, 153 ± 3, 176 ± 3, 177 ± 3, 188 ± 3, 190 ± 3

---

O[C@@H]1N[C@H]2N=C(S)[C@@H]1CN2 < S=C1N[C@H]2NC[C@@H]1CON2 < S=C=NC1NCCCON1 < SC1=N[C@H]2NC[C@@H]1CON2 < NOCC1CN=CN=C1S < NCC1CON=CN=C1S < [NH-]OCC1C[NH+]=CN=C1S
0, 133 ± 3, 165 ± 3, 179 ± 3, 185 ± 3, 196 ± 3, 350 ± 9